Isomers by computed energy, kJ/mol (gas phase, no zero-point energy; best shapes found; from a machine-learned potential)

| isomer | energy |
|---|---|
| C/C=C\NC(C)=S | 0 |
| C[C@]12N[C@H]1CCS2 | 56 ± 2 |
| C=CC(N)C(C)=S | 66 ± 2 |
| C=C[C@@H]1N[C@]1(C)S | 121 ± 2 |
| C=C[CH-]/[NH+]=C(/C)S | 176 ± 2 |

| isomer | energy |
|---|---|
| CC(C)(C)/C=N/N | 0 |
| CC(C)(C)CN=N | 20 ± 2 |
| CC(C)(C)/C=[NH+]/[NH-] | 104 ± 2 |

| isomer | energy |
|---|---|
| C=COC(=O)CCN | 0 |
| C=CO/C(O)=C/CN | 84 ± 2 |
| C=COC1(O)CCN1 | 104 ± 2 |
| C=CO/C(O)=C\CN | 115 ± 2 |

| isomer | energy |
|---|---|
| C=C([SiH3])P(O)N(C)N | 0 |
| CC(=O)P([SiH3])N(C)N | 49 ± 2 |
| CN(N)P1OC1(C)[SiH3] | 77 ± 2 |

| isomer | energy |
|---|---|
| C=C1CCCOC(=O)C1 | 0 |
| C=COC(=O)CC(=C)C | 48 ± 2 |
| C=COC1CC(=C)CO1 | 122 ± 2 |

| isomer | energy |
|---|---|
| C[C@@H]1O[C@@](C)(N)N(C)CC1=O | 0 |
| C[C@@H]1O[C@@](C)(N)N(C)[C@@H]2O[C@H]12 | 73 ± 3 |
| CN[C@@H]1O[C@@H]1[C@H](C)OC(C)=N | 94 ± 3 |